Calculated reaction path (gas phase, no zero-point energy; ±0.6 kcal/mol)

CC1C(N)=CC=CN1S → C[C@@H]1N=CC=C[C@@]1(N)S ([1,5] shift of a group)

19
reactant, positions in Å
C 0.61 1.57 -0.56
C 0.67 0.05 -0.41
C 0.53 -0.33 1.05
N 1.71 -0.24 1.78
C -0.69 -0.57 1.57
C -1.85 -0.57 0.69
C -1.67 -0.62 -0.64
N -0.38 -0.64 -1.17
S -0.18 -0.75 -2.83
H 1.38 2.04 0.05
H 0.77 1.86 -1.60
H -0.36 1.94 -0.23
H 1.62 -0.31 -0.79
H 1.65 -0.64 2.71
H 2.52 -0.60 1.30
H -0.81 -0.77 2.62
H -2.85 -0.60 1.10
H -2.48 -0.71 -1.35
H -0.44 0.52 -3.21

19
transition state, 24.2 kcal/mol above the reactant
C 0.43 2.01 -0.09
C 0.57 0.54 -0.50
C 0.53 -0.37 0.69
N 1.70 -0.68 1.30
C -0.72 -0.62 1.24
C -1.85 -0.29 0.50
C -1.68 -0.00 -0.86
N -0.50 0.17 -1.43
S 0.42 -2.11 -1.43
H 1.27 2.29 0.55
H 0.43 2.63 -0.98
H -0.50 2.18 0.46
H 1.51 0.42 -1.02
H 1.67 -1.38 2.02
H 2.51 -0.72 0.71
H -0.81 -1.09 2.21
H -2.84 -0.43 0.91
H -2.53 -0.08 -1.53
H 0.16 -1.84 -2.71

19
product, -6.5 kcal/mol relative to the reactant
C 0.64 1.89 -0.07
C 0.54 0.50 -0.72
C 0.51 -0.63 0.32
N 1.52 -0.44 1.33
C -0.84 -0.72 0.96
C -1.92 -0.33 0.27
C -1.74 0.18 -1.10
N -0.62 0.53 -1.60
S 0.84 -2.26 -0.52
H 1.57 1.99 0.49
H 0.61 2.64 -0.86
H -0.19 2.05 0.60
H 1.42 0.34 -1.35
H 1.50 -1.19 2.00
H 2.45 -0.44 0.91
H -0.91 -1.14 1.95
H -2.92 -0.42 0.67
H -2.62 0.26 -1.73
H -0.09 -2.17 -1.48

Bond lengths, start to saddle to product (Å; atoms in order): N8–S9 1.68, 2.46, 3.33; C3–S9 3.97, 2.74, 1.86